[1,2] hydrogen shift, calculated (gas phase, electronic energies; closed-shell steps only; machine-learned potential)

(barrier, reaction energy; kJ/mol)
CN(C)CC=[NH2+] → C[N+](C)=CCN: 118 ± 2, -20 ± 2
F[C@@H]1N2CN=C(Br)[Si@@H]12 → FC1[NH+]2CN=C(Br)[Si-]12: 135 ± 2, -13 ± 2
[NH2+]=CCc1ccc(F)cc1 → NC[CH+]c1ccc(F)cc1: 159 ± 3, 110 ± 3
[NH2+]=CCc1ccccc1 → NC[CH+]c1ccccc1: 164 ± 3, 123 ± 3
C#CN(C)C#CS → C#C[N+](C)=C=C[S-]: 172 ± 2, 43 ± 2
[NH2+]=C(CF)Cc1ccc(Cl)cc1 → NC([CH+]c1ccc(Cl)cc1)CF: 178 ± 4, 135 ± 4
CC(=[NH2+])C=O → CC(N)C#[O+]: 199 ± 1, 66 ± 1
[NH2+]=CCc1cccs1 → N/C=C\C1C=CC=[S+]1: 204 ± 3, 102 ± 2
[NH2+]=CCc1ccccc1 → N/C=C\C1C=C[CH+]C=C1: 227 ± 3, 191 ± 3
C1O[SiH2]1 → C1[OH+][SiH-]1: 240 ± 1, 131 ± 1
OCNC1=CON1 → OCNC1[C]ON1: 253 ± 2, 165 ± 2
FC1=NCN=C2CCC12 → FC1=N[CH-][NH+]=C2CCC12: 278 ± 3, 123 ± 3